[R]C=CC#N with dimethylamine (addition): calculated barriers against R (electronic energies, gas phase; relative to separate molecules; lowest routes found; ±0.7 kcal/mol)

R = cyanomethyl: CNC.N#C/C=C/CC#N → CN(C)C(CC#N)CC#N

barrier, kcal/mol
CNC.C[Si](C)(C)/C=C/C#N → CN(C)C(CC#N)[Si](C)(C)C: 34.9
C=CC#N.CNC → CN(C)CCC#N: 30.8
CNC.N#C/C=C/C(N)=O → CN(C)C(CC#N)C(N)=O: 34.4
CNC.N#C/C=C/CC#N → CN(C)C(CC#N)CC#N: 31.5
CC(=O)C/C=C/C#N.CNC → CC(=O)CC(CC#N)N(C)C: 30.3
CC(=O)/C=C/C#N.CNC → CC(=O)C(CC#N)N(C)C: 33.0